Calculated relative energies of isomers, kJ/mol (gas phase, no zero-point energy; best shapes found; ±2 kJ/mol)

| isomer | energy |
|---|---|
| C[C@]1(N)O[C@]2(C#N)CC[C@H]1C2 | 0 |
| C[C@H]1N[C@H]2CC[C@](C#N)(C2)O1 | 31 |
| CC1NC(=N)C2(CC=CC2)O1 | 33 |
| CC(N)OC1(C#N)CC=CC1 | 71 |

| isomer | energy |
|---|---|
| O=CC1=NOC(O)C1 | 0 |
| O=CC(/C=C\O)=N/O | 29 |
| O=NC1CCOC1=O | 37 |
| O=CC/C(C=O)=N/O | 50 |
| O=CCC1=NOC1O | 104 |
| O=CCC(C=O)N=O | 119 |
| O=N[C@H]1C=CO[C@H]1O | 127 |
| O=CC(/C=C\[O-])[NH+]=O | 237 |

| isomer | energy |
|---|---|
| [C-]#[N+]C(=C)C=N | 0 |
| N=C=C1CC=N1 | 86 |
| N=CC1=CC=N1 | 162 |
| C=C=N[C]C=N | 200 |
| N=CC12CC1=N2 | 210 |

| isomer | energy |
|---|---|
| CC/N=C(/C)F | 0 |
| C=C(F)NCC | 45 |
| CC1(F)CCN1 | 46 |

| isomer | energy |
|---|---|
| C=NC1=CSCC1 | 0 |
| C=N/C(C=S)=C/C | 69 |
| C/N=C1/[CH-][S+]=CC1 | 109 |
| C#[N+][C-]1CCSC1 | 125 |

| isomer | energy |
|---|---|
| C=C1C(=O)SC1=C=NN | 0 |
| NN=C=C=C1COC1=S | 121 |
| N=NC#CC1COC1=S | 145 |

| isomer | energy |
|---|---|
| C=C[C@H]1N=CO[C@@H]1C | 0 |
| C=C/C(CC)=N/C=O | 5 |
| C=CC(C=C)NC=O | 12 |
| C=CC(C)/C=N\C=O | 33 |
| C[C@H]1O[C@@H]2C=C[C@H]1N2 | 42 |
| C=CC(C=C)/N=C\O | 69 |
| [C-]#[N+][C@H](C=C)[C@@H](C)O | 80 |
| C=CO/C=N\C=C\C | 102 |
| C=C[C-]1[NH+]=COC1C | 171 |
| [CH]/N=C(\C=C)C(C)O | 194 |

| isomer | energy |
|---|---|
| CC(C)C(=O)O[SiH3] | 0 |
| COC(=O)C(C)[SiH3] | 135 |
| C/C=C(\OC)O[SiH3] | 161 |

| isomer | energy |
|---|---|
| CP1CC[C@H](N)[C@@](C)(CO)O1 | 0 |
| C/C(CO)=C(/N)CCP(C)O | 36 |
| CCP(C)OC(C)(C=N)CO | 63 |
| C=C(CO)C(N)CCP(C)O | 63 |

| isomer | energy |
|---|---|
| CC1CC(=S)CO1 | 0 |
| CC1C/C(=C\S)O1 | 68 |
| C[C@H]1C[C@]2(CS2)O1 | 73 |
| C[C@H]1C[C@@H](C=S)O1 | 89 |
| CC1C=C(CS)O1 | 98 |